Loss of carbon dioxide, calculated (gas phase, electronic energies; products apart, ions in contact; closed-shell steps only)

(barrier, reaction energy; kcal/mol)
C#CC(CC)C(=O)O → C=C=CCC.O=C=O: 42.4 ± 0.3, -8.0 ± 0.3
CCC(C)(N)SC(=O)O → CCC(C)(N)S.O=C=O: 46.7 ± 0.6, -2.6 ± 0.6
C[C@@H]1[C@@H]2OC(=O)C(=O)ON12 → C[C@@H]1[C@@H]2OC(=O)N12.O=C=O: 51.6 ± 2.2, -49.1 ± 0.7
C#CC(CC)C(=O)O → C#CCCC.O=C=O: 75.9 ± 0.3, -7.4 ± 0.3
NC(O)CNCC(=O)O → CNCC(N)O.O=C=O: 75.9 ± 0.6, -4.8 ± 0.6
C#C[S+](C)OC(C)=O → CC=C=[S+]C.O=C=O: 83.2 ± 0.6, -44.5 ± 0.6